Loss of ammonia: 12 computed examples (electronic energies, gas phase; products apart; closed-shell steps only; ±3 kJ/mol)

reaction energy in kJ/mol
CCC(N)(N)CSC → C/C=C(\N)CSC.N: 50
C[Si](C)(C)C(=O)/C=C/C(N)O → C[Si](C)(C)C(=O)/C=C/C=O.N: 35
C=CCC(=O)/C=C/C(N)O → C=CCC(=O)/C=C/C=O.N: 38
C/C(CNN)=N\OCCO → C/C(C=N)=N\OCCO.N: -65
NCCC1CN1P → C=CC1CN1P.N: 60
CCC(O)NCN → C=NC(O)CC.N: 56
C=C(C)CC(N)SN → C=C(C)CC(N)=S.N: -45
CC/C(=C(\C)N)C(N)O → CC/C(C=O)=C(\C)N.N: -2
CCC(N)(N)CSC → CC/C(N)=C/SC.N: 46
NC(O)/C=C/C(=O)Cc1ccccc1 → N.O=C/C=C/C(=O)Cc1ccccc1: 37
C=C(O)[C@](C)(CS)[C@@H](N)NC → C=C(O)C(C)(/C=N/C)CS.N: 37
CC(C)(N)C1CON1 → C=C(C)C1CON1.N: 80